Isomers by computed energy, kJ/mol (gas phase, electronic energies; best shapes found; ±3 kJ/mol)

isomer,energy
C/C=C/C(SC)=C(/C)N,0
C/C=C\C(SC)=C(\C)N,1
CC/C=C(/SC)C(C)=N,6
CS[C@]1(C(C)=N)C[C@@H]1C,28
CS/C(=C(\C)N)C1CC1,42
C=C/C(SC)=C(/C)NC,46